Retro-[4+2] cycloaddition, calculated (electronic energies, gas phase; products apart; closed-shell steps only; machine-learned potential, ±3 kJ/mol)

(reaction energy, barrier; kJ/mol)
CC(ON)C1=COCNC1 → C=C(C=O)C(C)ON.C=N: 98, 177
CC1=CN(SN)N=C(C)O1 → CC#N.CC(=O)/C=N/SN: -59, 133
CCC1(C)N=C=NNS1 → CCC(C)=S.N#CN=N: -30, 46
OC1=NNC=CO1 → N#CO.N=CC=O: 31, 207
CC1=C=C([SiH3])N=CC1 → C#N.C=C(C)C#C[SiH3]: -51, 103
CC(Cl)C1=CNOCO1 → C=O.CC(Cl)C(=O)C=N: -77, 76
OC1=NNC=CO1 → C#C.N=NC(=O)O: 160, 279
CC1=NN(C)CCO1 → C/N=N/C(C)=O.C=C: 125, 242
C=C1NC(=O)N=C(CC)O1 → C=C=N.CCC(=O)N=C=O: 120, 203
C[C@H]1CN=C=C[C@H]1N → C#CN=C.C/C=C\N: 97, 166